Calculated reaction energies (gas phase, electronic energies; ±0.5 kcal/mol)

# SC1=CCOC=C1
  C=C/C(S)=C\C=O   reaction energy 1.4 kcal/mol  (ring opening)
  S=C1C=COCC1   reaction energy -9.8 kcal/mol  ([1,3] hydrogen shift)
  S[C@]12C=CO[C@H]1C2   reaction energy 11.8 kcal/mol
  SC1=C[C@H]2O[C@H]2C1   reaction energy 8.5 kcal/mol